Isomers, calculated energies in kcal/mol (electronic energies, gas phase; best shapes found; ±0.6 kcal/mol)

| isomer | energy |
|---|---|
| C=C/C(=C/C=C/C)SC | 0 |
| C=C/C(=C\C=C\C)SC | 1 |
| CC/C=C1/CC=C1SC | 11 |
| C/C=C(\C#CCC)SC | 14 |
| C=CC(=C=CCC)SC | 16 |
| C/C=C/C1=C(SC)C1C | 27 |
| C/C=C\C1=C(SC)C1C | 28 |

| isomer | energy |
|---|---|
| CC1=C([S-])CC[N+]1=N | 0 |
| C=C1C(=S)CCN1N | 7 |
| C=C(N=N)C(=S)CC | 22 |
| [S-]C1=C2C[NH2+]N2CC1 | 64 |